Computed reactant, transition state and product (gas phase, electronic energies; from a machine-learned potential, ±2 kJ/mol)

C[C@H]1C=CCC[C@H]1Cl → CC1C=CCC=C1.Cl (loss of hydrogen chloride)

Start (Å)
C 1.29 -0.91 -1.76
C 0.37 -0.59 -0.60
C 1.10 -0.43 0.71
C 0.41 -0.04 1.78
C -1.07 0.17 1.63
C -1.43 0.95 0.36
C -0.50 0.65 -0.83
Cl 0.55 2.08 -1.17
H 0.74 -0.99 -2.70
H 2.05 -0.14 -1.88
H 1.79 -1.86 -1.59
H -0.36 -1.41 -0.49
H 2.17 -0.60 0.74
H 0.89 0.11 2.74
H -1.49 0.68 2.50
H -1.56 -0.81 1.59
H -1.39 2.02 0.56
H -2.45 0.72 0.07
H -1.07 0.53 -1.75

Saddle point (Å), 204 kJ/mol above the start
C 1.46 -0.51 -1.73
C 0.40 -0.72 -0.65
C 0.96 -0.70 0.74
C 0.27 -0.29 1.81
C -1.14 0.20 1.72
C -1.51 0.63 0.32
C -0.79 0.14 -0.78
Cl 0.30 2.52 -1.18
H 1.01 -0.52 -2.72
H 1.94 0.45 -1.58
H 2.20 -1.31 -1.68
H -0.06 -1.71 -0.83
H 1.98 -1.05 0.85
H 0.73 -0.32 2.78
H -1.29 1.03 2.41
H -1.83 -0.59 2.05
H -0.89 1.63 0.02
H -2.54 0.93 0.13
H -1.17 0.34 -1.78

Product (Å), +32 kJ/mol from the start
C 1.36 -0.44 -1.66
C 0.31 -0.98 -0.69
C 0.84 -1.00 0.72
C 0.25 -0.41 1.75
C -1.05 0.34 1.65
C -1.58 0.37 0.25
C -0.97 -0.21 -0.79
Cl 0.32 3.25 -0.42
H 0.99 -0.46 -2.69
H 1.61 0.59 -1.41
H 2.27 -1.03 -1.62
H 0.10 -2.02 -0.99
H 1.78 -1.51 0.87
H 0.71 -0.46 2.73
H -0.92 1.36 2.02
H -1.79 -0.12 2.31
H -0.27 2.11 -0.48
H -2.51 0.91 0.09
H -1.42 -0.14 -1.77

Bond lengths, start to saddle to product (Å; atoms in order): C6–H17 1.09, 1.22, 2.29; C7–Cl8 1.81, 2.65, 3.72; Cl8–H17 2.60, 1.90, 1.29